[1,2] hydrogen shift, calculated barrier and reaction energy (gas phase, electronic energies; closed-shell steps only)

barrier, reaction energy in kcal/mol
CC(C)C(C)(CO)NO → CC(C)C(C)(CO)[NH2+][O-]: 52 ± 1, +16 ± 1
CN1CCC(=S)N1 → C[NH+]1CCC([S-])=N1: 54 ± 1, +17 ± 1
NC1=CCN1 → NC1=[NH+][CH-]C1: 61 ± 1, +36 ± 1
C[C@@H]1[C@@H](O)CN2CC=N[C@H]12 → C[C@H]1[C-]2[NH+]=CCN2C[C@@H]1O: 77 ± 1, +45 ± 1
C/[NH+]=C1\CC(Cl)=C1[O-] → CNC1C=C(Cl)C1=O: 54 ± 1, -10 ± 1
O=[N+]=C=C[O-] → O=NC#CO: 79 ± 1, +42 ± 1
CCC(C)C/C=C\N → CCC(C)CC[C]N: 64 ± 1, +34 ± 1
CCc1c[nH]sc1=N → CCc1c[n-][sH+]c1=N: 60 ± 1, +37 ± 1
O=[N+]=C=C[O-] → O=C=CN=O: 58 ± 1, 0 ± 1
CC1(C)COC=N1 → CC1(C)CO[C]N1: 72 ± 1, +27 ± 1
CCc1c[nH]sc1=N → CCC1=C([NH-])[S+]=NC1: 58 ± 1, +44 ± 2
C=C(/C=N\S)S/C=N\OC → C=C(/C=N\S)S[C]NOC: 68 ± 1, +31 ± 1